Lowest calculated barriers found (gas phase, electronic energies; reactants and products apart; closed-shell steps only; from a machine-learned potential)

C=N[C@@]1(SC)[C@@H]2CO[C@@H]21
→ C/N=C(/SC)C1=COC1: reaction energy -74 ± 3 kJ/mol, activation energy 201 ± 3 kJ/mol
→ C/N=C(/SC)C1=CCO1: reaction energy -65 ± 3 kJ/mol, activation energy 221 ± 3 kJ/mol
→ C=NC1(SC)C=C1.C=O: reaction energy 121 ± 3 kJ/mol, activation energy 314 ± 9 kJ/mol  (retro-[2+2] cycloaddition)
COS(C)(=O)=O.O=COO
→ C=S(=O)(OC)OC(O)OO: reaction energy 197 ± 3 kJ/mol, activation energy 212 ± 3 kJ/mol  (addition)
→ COS(C)(=O)(O)C(=O)OO: reaction energy 207 ± 3 kJ/mol, activation energy 263 ± 3 kJ/mol  (addition)
B[C@@H]1CO[C@H]1F.CC1CPC1=S
→ B[C@@H]1CC(=S)[C@H](C)CPO[C@H]1F: reaction energy -214 ± 4 kJ/mol, activation energy 302 ± 4 kJ/mol
C/C=C/NCC.S=CBr
→ CCN[C@@H]1S[C@@H](Br)[C@H]1C: reaction energy -109 ± 3 kJ/mol, activation energy 37 ± 3 kJ/mol  ([2+2] cycloaddition)
→ C=CC(NCC)SCBr: reaction energy -77 ± 3 kJ/mol, activation energy 66 ± 3 kJ/mol  (addition)
→ CC/N=C\C(C)SCBr: reaction energy -103 ± 3 kJ/mol, activation energy 81 ± 3 kJ/mol  (addition)
→ CCN[C@@H](C=S)[C@@H](C)Br: reaction energy -97 ± 3 kJ/mol, activation energy 126 ± 3 kJ/mol
NC[C@@]1(Cl)[C@H](CS)CO[C@@H]1N
→ NC[C@@H]1[C@H](CS)CO[C@]1(N)Cl: reaction energy -11 ± 3 kJ/mol, activation energy 217 ± 3 kJ/mol
→ N[C][C@@](Cl)(CN)[C@@H](CO)CS: reaction energy 155 ± 3 kJ/mol, activation energy 241 ± 3 kJ/mol
→ N=C[C@@](Cl)(CN)[C@@H](CO)CS: reaction energy 68 ± 3 kJ/mol, activation energy 251 ± 3 kJ/mol
→ C=C1CO[C@H](N)[C@@]1(Cl)CN.S: reaction energy 90 ± 3 kJ/mol, activation energy 328 ± 3 kJ/mol  (loss of hydrogen sulfide)
→ C=S.NC[C@@]1(Cl)CCO[C@@H]1N: reaction energy 116 ± 3 kJ/mol, activation energy 360 ± 3 kJ/mol
→ N=COC[C@@H](CS)[C@H](Cl)CN: reaction energy 41 ± 3 kJ/mol, activation energy 412 ± 3 kJ/mol
CC1=CCN(N)/C(=C/P)O1
→ CC1=CC=N/C(=C/P)O1.N: reaction energy -75 ± 3 kJ/mol, activation energy 212 ± 9 kJ/mol  (loss of ammonia)
→ C=C[C@@]1(C)O/C(=N/N)[C@@H]1P: reaction energy 35 ± 3 kJ/mol, activation energy 234 ± 9 kJ/mol  ([3,3] sigmatropic shift)
→ CC1=CCC(P)/C(=N\N)O1: reaction energy -53 ± 3 kJ/mol, activation energy 238 ± 9 kJ/mol  ([1,3] shift of a group)
→ C=C=CCN(N)C(=O)CP: reaction energy 25 ± 3 kJ/mol, activation energy 301 ± 3 kJ/mol
COC[NH+]1CC1C
→ CC1CNC[O+]1C: reaction energy -2 ± 2 kJ/mol, activation energy 131 ± 2 kJ/mol  ([1,3] shift of a group)
→ C/C=[N+](\C)COC: reaction energy -58 ± 2 kJ/mol, activation energy 272 ± 2 kJ/mol
→ CC(C)[NH+](C)C=O: reaction energy -78 ± 2 kJ/mol, activation energy 471 ± 9 kJ/mol
C/C(O)=C(/O)F
→ CC(O)=C=O.F: reaction energy 76 ± 2 kJ/mol, activation energy 230 ± 2 kJ/mol  (loss of hydrogen fluoride)
→ CC(O)C(=O)F: reaction energy -95 ± 2 kJ/mol, activation energy 255 ± 2 kJ/mol